Isomers, calculated energies in kcal/mol (gas phase, electronic energies; best shapes found; machine-learned potential)

isomer,energy
CC(=O)OC(C)C,0.0
CC(C)OCC=O,30.5 ± 0.3
CC(C)OC1CO1,45.5 ± 0.3

isomer,energy
C=C=C1CN[C@H](C)[C@H]1CF,0.0
C=C=C(CN)C(C=C)CF,16.1 ± 0.7
CC#CCNC(C)/C=C/F,16.8 ± 0.7

isomer,energy
BC(C)C(=O)C=C=C,0.0
BC(C)C(O)=C=C=C,19.6 ± 0.6
BC(=C)C1=C(O)C1C,26.5 ± 0.6

isomer,energy
NC(F)C(=O)OC=O,0.0
O=C1OCONC1F,42.8 ± 0.6
O=CONC(F)C=O,48.1 ± 0.6
O=C1OCOC1NF,52.5 ± 0.6